Calculated reactions and barriers (gas phase, electronic energies; products apart; machine-learned potential, ±0.6 kcal/mol)

C=[C:1]=N[C:2](F)(SC)[Br:3]>>C=[C:1](/N=[C:2](\F)SC)[Br:3]
broken C2-Br3; formed C1-Br3
barrier 31.5 kcal/mol; ΔE -15.9 kcal/mol

CS[C:2](F)(N=C=[CH2:1])[Br:3]>>CS/[C:2](F)=N/C#[CH:1].[BrH:3]
broken C1-H4, C2-Br3; formed Br3-H4
barrier 36.8 kcal/mol; ΔE +18.1 kcal/mol

C=[C:1]=N[C:2](F)(Br)[S:3][CH3:4]>>C=[CH:1]/N=[C:2](\F)Br.[S:3]=[CH2:4]
broken C2-S3, C4-H5; formed C1-H5
barrier 42.6 kcal/mol; ΔE +15.6 kcal/mol

C=[C:1]=N[C:2](Br)(SC)[F:3]>>C=[C:1](/N=[C:2](\Br)SC)[F:3]
broken C2-F3; formed C1-F3
barrier 49.0 kcal/mol; ΔE -16.0 kcal/mol

CS[C:2](Br)(N=C=[CH2:1])[F:3]>>CS/[C:2](Br)=N\C#[CH:1].[FH:3]
broken C1-H4, C2-F3; formed F3-H4
barrier 64.3 kcal/mol; ΔE +19.5 kcal/mol

* * *

F[C:2](F)([NH2:1])[n:3]1ncc[n:4]1>>F[C:2](F)=[NH:1].c1c[nH:4][n:3]n1
broken N1-H5, C2-N3; formed N4-H5
barrier 41.6 kcal/mol; ΔE +22.9 kcal/mol

F[C:2](n1nccn1)([NH2:1])[F:3]>>F[C:2](n1nccn1)=[NH:1].[FH:3]
broken N1-H4, C2-F3; formed F3-H4
barrier 51.5 kcal/mol; ΔE +15.5 kcal/mol

N[C:1](F)(F)[n:2]1ncc[n:3]1>>N[C:1](F)(F)[n:3]1ccn[n:2]1
broken C1-N2; formed C1-N3
barrier 61.3 kcal/mol; ΔE +2.0 kcal/mol

NC(F)(F)[n:1]1nc[cH:3][n:2]1>>NC(F)(F)/[N:1]=N/C=[C:3]=[NH:2]
broken N1-N2, C3-H4; formed N2-H4
barrier 95.3 kcal/mol; ΔE +37.8 kcal/mol

NC(F)(F)n1n[cH:1][cH:2]n1>>NC(F)(F)N(N=[CH2:2])[N+]#[C-:1]
broken C1-C2, C1-H3; formed C2-H3
barrier 100.0 kcal/mol; ΔE +64.3 kcal/mol